Calculated reactions, lowest barriers found (gas phase, electronic energies; products apart; closed-shell steps only; machine-learned potential)

FC(F)COCc1cccs1
- Cc1cccs1.O=CC(F)F: Ea = 310 ± 9 kJ/mol, reaction energy 38 ± 3 kJ/mol
- F.F/C=C/OCc1cccs1: Ea = 312 ± 3 kJ/mol, reaction energy 99 ± 3 kJ/mol  (loss of hydrogen fluoride)
- C=C=CC(=S)COCC(F)F: Ea = 450 ± 3 kJ/mol, reaction energy 198 ± 3 kJ/mol

CC(=O)COCCC#N
- CC1(O)COCC=C=N1: Ea = 227 ± 3 kJ/mol, reaction energy 149 ± 3 kJ/mol
- C=C(C)O.N#CCC=O: Ea = 255 ± 3 kJ/mol, reaction energy 64 ± 3 kJ/mol
- C=C(O)COCCC#N: Ea = 291 ± 3 kJ/mol, reaction energy 46 ± 3 kJ/mol  ([1,3] hydrogen shift)
- CC1=COCCC(=N)O1: Ea = 322 ± 3 kJ/mol, reaction energy 40 ± 3 kJ/mol
- CC(=O)C1N[C]CCO1: Ea = 364 ± 9 kJ/mol, reaction energy 153 ± 3 kJ/mol
- CC(=O)C1OCCC1=N: Ea = 384 ± 3 kJ/mol, reaction energy -11 ± 3 kJ/mol
- C=C=NCC(C)=O.C=O: Ea = 387 ± 3 kJ/mol, reaction energy 173 ± 3 kJ/mol  (loss of formaldehyde)
- CC(=O)COCC=C=N: Ea = 403 ± 3 kJ/mol, reaction energy 112 ± 3 kJ/mol
- CC(=O)COC(C)C#N: Ea = 420 ± 3 kJ/mol, reaction energy 2 ± 3 kJ/mol

COCP(C)C
- C=O.CP(C)C: Ea = 296 ± 9 kJ/mol, reaction energy 25 ± 2 kJ/mol  (loss of formaldehyde)
- COC(C)PC: Ea = 451 ± 9 kJ/mol, reaction energy 21 ± 2 kJ/mol
- C.CP1COC1: Ea = 465 ± 2 kJ/mol, reaction energy 88 ± 2 kJ/mol  (loss of methane)

C#CCOCC#N
- C=C=CC#N.C=O: Ea = 251 ± 2 kJ/mol, reaction energy 22 ± 2 kJ/mol  (loss of formaldehyde)
- C#CC=O.C=C=N: Ea = 261 ± 2 kJ/mol, reaction energy 118 ± 2 kJ/mol